[1,5] hydrogen shift, calculated (gas phase, no zero-point energy; closed-shell steps only)

reaction energy, barrier in kcal/mol
C=CC(C)/C(N=S)=C(\C)O>>C=CC(C)/C(=N/S)C(C)=O  -10.7 ± 0.7  0.6 ± 0.7
[O-]CCCC(Cl)B(O)O>>OCCCC(Cl)=[B-](O)O  -6.9 ± 0.6  1.6 ± 0.6
O=CC(Cl)CCC[O-]>>[O-]/C=C(\Cl)CCCO  -10.6 ± 0.6  2.4 ± 0.6
[O-]CCCC(Cl)C(F)(F)F>>OCCC[C-](Cl)C(F)(F)F  -1.9 ± 0.7  3.1 ± 0.7
N#Cc1ccc(C(Cl)CCC[O-])cc1>>N#Cc1ccc([C-](Cl)CCCO)cc1  -6.6 ± 1.0  7.0 ± 1.0
[O-]CCCC(Cl)c1ccco1>>OCCC[C-](Cl)c1ccco1  2.2 ± 0.8  7.5 ± 0.8
CCC(=S)/C(N)=C\N>>CC/C(S)=C(\N)C=N  3.5 ± 0.6  11.6 ± 0.6
CC(C)(C)C(Cl)CCC[O-]>>CC(C)(C)[C-](Cl)CCCO  11.2 ± 0.7  12.0 ± 0.7
N#CCC(Cl)CCC[O-]>>N#CC[C-](Cl)CCCO  10.2 ± 0.6  12.2 ± 0.6
[O-]CCCCCl>>OCCC[CH-]Cl  13.2 ± 0.4  13.6 ± 0.4
CC(C)C(Cl)CCC[O-]>>CC(C)[C-](Cl)CCCO  12.4 ± 0.6  14.1 ± 0.6
CN(C)C(Cl)CCC[O-]>>CN(C)[C-](Cl)CCCO  12.7 ± 0.6  14.8 ± 0.6
[O-]CCCC(Cl)Oc1ccccc1>>OCCC[C-](Cl)Oc1ccccc1  10.1 ± 0.9  15.0 ± 0.9
C=C1CN=C(N)/C1=C/O>>CC1=C(C=O)C(N)=NC1  -14.2 ± 0.6  22.8 ± 0.7
C=C/C(N=O)=C(/C)O>>C/C=C(/N=O)C(C)=O  -2.4 ± 0.6  25.6 ± 0.6
CC1=C(C)N=NC1>>CC1=NN=CC1C  -2.4 ± 0.5  28.0 ± 0.5
CC(F)(S)C#C/C=C\O>>CC(F)(S)C=C=CC=O  -6.0 ± 0.6  36.6 ± 0.7
CC(N)(O)C1=CC(O)=C[SiH2]1>>C[C@@](N)(O)[C@@H]1C=C(O)C=[SiH]1  23.7 ± 0.7  41.8 ± 0.7
C=C1SCNC=C1CO>>CC1=C(C[O-])C=[NH+]CS1  43.8 ± 0.6  52.9 ± 0.7
C=C/C(=C\[SiH2]CC)CCl>>C/C=C(\C=[SiH]\CC)CCl  14.8 ± 0.6  57.2 ± 0.7
OC1=CN=C=CC1>>OC1C=NC#CC1  26.8 ± 0.5  62.7 ± 0.5
C=C/C(C)=N/CN=C=S>>C/C=C(C)\N=C\N=C=S  -3.9 ± 0.6  69.0 ± 0.7
CC1=CC(O)C(C)=C1S>>C=C1C(S)=C(C)CC1O  -0.6 ± 0.6  72.3 ± 0.6
CC1=C/C(=C\S)N1C>>C=C1C=C(CS)N1C  2.9 ± 0.6  75.2 ± 0.6
N/C=C1\C=NCC1>>NCC1=CN=CC1  3.2 ± 0.5  75.7 ± 0.6